Computed reactions and their energies (gas phase, no zero-point energy; reactants and products apart; closed-shell steps only; machine-learned potential)

reactant: C=C1OCOC(=C=S)S1
product: S=C1CSC#COCO1
reaction energy: 18.3 ± 0.6 kcal/mol

reactant: C=C1OCOC(=C=S)S1
product: S=C1C[C@@]23OCO[C@@]12S3
reaction energy: 7.4 ± 0.6 kcal/mol

reactant: C=C1OCOC(=C=S)S1
product: C=C=S.C=O.O=C=C=S
reaction energy: 53.4 ± 2.1 kcal/mol

reactant: C=C1OCOC(=C=S)S1
product: C=C(OC=O)SC#CS
reaction energy: -4.0 ± 0.7 kcal/mol

reactant: CN1C(Br)=NN2CC(F)=C21
product: C=C(F)c1nnc(Br)n1C
reaction energy: -57.3 ± 0.7 kcal/mol

reactant: CN1C(Br)=NN2CC(F)=C21
product: CN1C(Br)=NC2(F)CN=C12
reaction energy: -26.5 ± 0.7 kcal/mol

reactant: CN1C(Br)=NN2CC(F)=C21
product: CN(C(=N)Br)C1=C(F)C=N1
reaction energy: -1.4 ± 0.7 kcal/mol

reactant: CN1C(Br)=NN2CC(F)=C21
product: C#Cc1nnc(Br)n1C.F
reaction energy: -31.0 ± 0.7 kcal/mol

reactant: CSC1(N)CCPC1(O)O
product: CSC1(N)CCPC1=O.O
reaction energy: 5.2 ± 0.7 kcal/mol

reactant: CSC1(N)CCPC1(O)O
product: CS.N=C1CCPC1(O)O
reaction energy: 18.6 ± 0.7 kcal/mol

reactant: CSC1(N)CCPC1(O)O
product: CSC1(N)CCP=C1O.O
reaction energy: 9.9 ± 0.7 kcal/mol

reactant: CSC1(N)CCPC1(O)O
product: CSC(N)(CCP)C(=O)O
reaction energy: -5.9 ± 0.7 kcal/mol

reactant: NOC(F)SBr.OCN=C1CC1
product: CC/C(=N/CO)NOC(F)SBr
reaction energy: -44.0 ± 0.8 kcal/mol

reactant: C/N=C(\NC)N(C)NC
product: CNC1(NC)N(C)N1C
reaction energy: 13.9 ± 0.6 kcal/mol

reactant: CC/C=C\C(N)=N\CC
product: C/C=C/C=C(/N)NCC
reaction energy: 4.6 ± 0.6 kcal/mol

reactant: CC/C=C\C(N)=N\CC
product: C/C=C\C=C(\N)NCC
reaction energy: 5.1 ± 0.6 kcal/mol

reactant: CC/C=C\C(N)=N\CC
product: CCC=C=C(N)NCC
reaction energy: 23.7 ± 0.6 kcal/mol

reactant: CC/C=C\C(N)=N\CC
product: C=C.CC/C=C\C(=N)N
reaction energy: 20.8 ± 0.6 kcal/mol

reactant: CC/C=C\C(N)=N\CC
product: C=C/C=C(/N)N(C)CC
reaction energy: 15.5 ± 0.6 kcal/mol

reactant: CC/C=C\C(N)=N\CC
product: CCC=C=C=NCC.N
reaction energy: 44.5 ± 0.6 kcal/mol

reactant: C=NC(=S)C1=C(OC)N1
product: C=N/C(S)=C1N=C/1OC
reaction energy: -17.5 ± 0.6 kcal/mol

reactant: C=NC(=S)C1=C(OC)N1
product: C/N=C1/SC12N=C2OC
reaction energy: -13.8 ± 0.6 kcal/mol

reactant: C=NC(=S)C1=C(OC)N1
product: C=NC1=C2NC2(OC)S1
reaction energy: 22.9 ± 0.7 kcal/mol

reactant: C=NC(=S)C1=C(OC)N1
product: C=N/C(SC)=C1\NC1=O
reaction energy: -35.0 ± 0.6 kcal/mol

reactant: CC=C=C(C)[Si](C)(C)CF
product: CC=C=C(C)C[Si](C)(C)F
reaction energy: -52.1 ± 0.7 kcal/mol

reactant: CC=C=C(C)[Si](C)(C)CF
product: C=CC#CC.C[SiH](C)CF
reaction energy: 33.5 ± 0.7 kcal/mol

reactant: CC=C=C(C)[Si](C)(C)CF
product: C=[Si](C)CF.CC=C=CC
reaction energy: 58.6 ± 0.7 kcal/mol